[1,2] hydrogen shift: 6 computed examples (electronic energies, gas phase; closed-shell steps only; ±0.6 kcal/mol)

(barrier; kcal/mol)
C=CC[BH-](Br)C=[NH2+] | C=CCB(Br)CN | 11.5
COCC1C=CN1 | COCC1=[NH+][CH-]C1 | 55.0
C#C[SiH]1COC=C1C | C#C[Si-]1C[O+]=CC1C | 66.1
O=C(F)C1=NCC1 | [O-]/C(F)=C1\CC=[NH+]1 | 71.2
CC1=C(C)N(N)[C@H](N)[C@@H](C)O1 | CC1=C(C)[NH+](N)[C-](N)C(C)O1 | 79.2
CSC(=O)C(=O)C#N | [CH2-][SH+]C(=O)C(=O)C#N | 98.9